[1,5] hydrogen shift, calculated (gas phase, electronic energies; closed-shell steps only; machine-learned potential)

reaction energy, barrier in kcal/mol
- CC([O-])SO[S+]=O → CC(=O)SOSO: -58 ± 2, 4 ± 2
- C/C(O)=C/C(N)=N/N → CC(=O)/C=C(/N)NN: 0 ± 1, 5 ± 1
- C=C(Cl)/C=C(\O)CC → CCC(=O)/C=C(\C)Cl: -9 ± 1, 22 ± 1
- C=C1/C(=C(\O)Cl)C1CC → CCC1C(C)=C1C(=O)Cl: -17 ± 1, 29 ± 1
- CC1=CCC([SiH3])=C1 → CC1=CC([SiH3])=CC1: 1 ± 1, 31 ± 1
- C/N=N\C(=O)C1(O)CO1 → C=N/N=C(\O)C1(O)CO1: -14 ± 1, 32 ± 1
- C=CC(S)=C=N → C/C=C(/S)C#N: -25 ± 1, 39 ± 1
- C/C=C(/C)C=C(O)O → C=C/C(C)=C\C(O)O: 5 ± 1, 45 ± 1
- CC(=S)C1=CC2CC(Br)=C1O2 → CC(=S)C1=C2OC(C=C2Br)C1: -1 ± 2, 49 ± 1
- C/C=C1/CNC1=O → C=CC1=C(O)NC1: 27 ± 1, 49 ± 1
- C=C1C(=C=CF)C1=C(C)C → CC(C)=C1C(C)=C1C#CF: 15 ± 1, 60 ± 1
- CC1=C(O)ONC2C(C)=C12 → CC1=C2NOC(O)C(C)=C12: 16 ± 1, 60 ± 1
- CC1=CCC([SiH3])=C1 → CC1=CC(=[SiH2])CC1: 21 ± 1, 66 ± 1
- C=C1C(C(C)C)=CC1[SiH3] → CC1=C(C(C)C)C=C1[SiH3]: 29 ± 1, 81 ± 1
- CC1C=C(S)C(=O)OC1 → CC1=CC(S)=C(O)OC1: 16 ± 1, 91 ± 1